Calculated reactions, lowest barriers found (gas phase, no zero-point energy; relative to separate molecules; ±4 kJ/mol)

C=C1SN2OC12.N/C=C(\O)PCl

| product | barrier (kJ/mol) | reaction energy (kJ/mol) |
|---|---|---|
| C[C@]1([C@@H](N)C(=O)PCl)SN2O[C@H]21 | 115 | -119 |
| C[C@]1([C@H](N)C(=O)PCl)SN2O[C@@H]21 | 116 | -123 |
| N[C@H](C[C@H]1SN2O[C@@H]12)/C(O)=P\Cl | 128 | -111 |